Lowest calculated barriers found (electronic energies, gas phase; products apart; closed-shell steps only; machine-learned potential)

From C[C@H]1S[C@]2(Br)C[C@H]12
- C/C=C/CC(=S)Br: activation energy 37.5 ± 2.1 kcal/mol; ΔE = -12.0 ± 0.5 kcal/mol
- C[C@@H](S)[C@H]1C=C1Br: activation energy 61.0 ± 2.1 kcal/mol; ΔE = 25.6 ± 0.5 kcal/mol
- Br[C@@]12C[C@@H]1CCS2: activation energy 69.3 ± 0.5 kcal/mol; ΔE = -14.7 ± 0.5 kcal/mol

---

From B/C(=C\CN)CC
- B[C@H](CC)[C@@H]1CN1: activation energy 57.7 ± 0.5 kcal/mol; ΔE = 15.6 ± 0.5 kcal/mol

---

From CC1=NC(O)=C=CN1[SiH3]
- Cc1nc(=O)ccn1[SiH3]: activation energy 19.4 ± 0.6 kcal/mol; ΔE = -44.1 ± 0.6 kcal/mol  ([1,3] hydrogen shift)
- C#C/C(O)=N\C(C)=N\[SiH3]: activation energy 26.5 ± 0.6 kcal/mol; ΔE = 9.6 ± 0.6 kcal/mol  (ring opening)
- CC1=[N+]([SiH3])C=C=C([O-])N1: activation energy 42.6 ± 0.7 kcal/mol; ΔE = 11.7 ± 0.7 kcal/mol  ([1,3] hydrogen shift)
- C=C1NC(O)=C=CN1[SiH3]: activation energy 65.0 ± 0.6 kcal/mol; ΔE = 16.1 ± 0.6 kcal/mol  ([1,3] hydrogen shift)
- C=C1N=C(O)C=CN1[SiH3]: activation energy 81.5 ± 0.6 kcal/mol; ΔE = -31.3 ± 0.6 kcal/mol  ([1,5] hydrogen shift)

---

From NCCC(N)(O)/C=C\O
- N.NCCC(=O)/C=C\O: activation energy 37.3 ± 0.6 kcal/mol; ΔE = 2.4 ± 0.6 kcal/mol  (loss of ammonia)
- N=C(/C=C\O)CCN.O: activation energy 50.2 ± 0.6 kcal/mol; ΔE = 7.5 ± 0.6 kcal/mol  (loss of water)
- N[C@]1(O)CCN[C@H](O)C1: activation energy 67.1 ± 0.6 kcal/mol; ΔE = -11.5 ± 0.6 kcal/mol
- C=CN.N/C(O)=C\CO: activation energy 75.5 ± 0.6 kcal/mol; ΔE = 27.6 ± 0.6 kcal/mol
- C=CC(N)(O)/C=C\O.N: activation energy 81.0 ± 0.6 kcal/mol; ΔE = 21.1 ± 0.6 kcal/mol  (loss of ammonia)
- CCN.NC(=O)/C=C\O: activation energy 88.7 ± 0.6 kcal/mol; ΔE = -5.9 ± 0.6 kcal/mol